Calculated start, saddle point and product (electronic energies, gas phase; ±3 kJ/mol)

Nc1ccnc([N+](=O)[O-])n1 → Nc1ccnc(ON=O)n1 ([1,2] shift of a group)

Start (Å)
C -0.0 -0.4 -1.5
C -0.5 0.9 -1.5
N -0.7 1.6 -0.3
C -0.3 0.9 0.7
N 0.2 -0.3 0.9
C 0.4 -1.0 -0.3
N -0.4 1.6 2.0
O -1.5 1.5 2.6
O 0.5 2.2 2.4
N 0.8 -2.2 -0.2
H 0.1 -0.9 -2.5
H -0.8 1.4 -2.4
H 1.2 -2.5 0.6
H 1.2 -2.7 -1.1

Saddle point (Å), 209 kJ/mol above the start
C 0.1 -0.3 -1.6
C -0.4 0.9 -1.5
N -0.6 1.6 -0.3
C -0.3 0.9 0.7
N 0.2 -0.3 0.8
C 0.4 -1.0 -0.3
N -1.0 1.4 2.2
O -1.7 1.7 3.1
O 0.2 1.9 2.0
N 0.9 -2.2 -0.3
H 0.2 -0.8 -2.5
H -0.7 1.5 -2.4
H 1.3 -2.5 0.6
H 1.3 -2.6 -1.1

Product (Å), -27 kJ/mol from the start
C 0.2 -0.3 -1.6
C -0.3 1.0 -1.5
N -0.5 1.6 -0.4
C -0.1 0.9 0.7
N 0.4 -0.3 0.8
C 0.5 -0.9 -0.4
N -1.6 1.3 2.4
O -1.8 1.8 3.5
O -0.3 1.6 1.9
N 1.0 -2.2 -0.3
H 0.3 -0.8 -2.5
H -0.6 1.5 -2.4
H 1.4 -2.5 0.6
H 1.4 -2.6 -1.1

Changing bonds at start, saddle and product (Å; atoms numbered as listed): C4-N7 1.48, 1.71, 2.32; C4-O9 2.30, 1.75, 1.37


C=C([O-])c1ccc(Cl)cc1 → CC(=O)c1[c-]cc(Cl)cc1 ([1,4] hydrogen shift)

Start (Å)
C 2.9 -0.1 0.2
C 1.8 -1.0 0.3
O 1.8 -2.2 0.6
C 0.4 -0.4 0.1
C 0.2 1.0 -0.1
C -1.1 1.5 -0.4
C -2.2 0.6 -0.4
Cl -3.8 1.2 -0.7
C -2.0 -0.8 -0.2
C -0.7 -1.2 0.1
H 2.8 0.9 -0.0
H 3.9 -0.5 0.4
H 1.0 1.7 -0.1
H -1.3 2.5 -0.5
H -2.8 -1.5 -0.2
H -0.4 -2.3 0.2

Saddle point (Å), 174 kJ/mol above the start
C 2.7 0.2 0.1
C 1.7 -0.9 0.4
O 2.0 -2.0 0.9
C 0.3 -0.4 0.1
C 0.2 1.0 0.1
C -1.1 1.5 -0.2
C -2.1 0.6 -0.3
Cl -3.8 1.3 -0.6
C -2.0 -0.8 -0.3
C -0.7 -1.3 -0.1
H 2.7 0.4 -1.0
H 3.7 0.0 0.5
H 1.7 1.1 0.3
H -1.3 2.5 -0.2
H -2.9 -1.4 -0.4
H -0.6 -2.4 -0.0

Product (Å), 88 kJ/mol from the start
C 2.8 0.1 0.2
C 1.6 -0.8 0.2
O 1.8 -2.0 0.4
C 0.3 -0.3 0.0
C 0.1 1.1 -0.1
C -1.2 1.5 -0.3
C -2.3 0.6 -0.3
Cl -3.9 1.2 -0.6
C -2.1 -0.8 -0.2
C -0.8 -1.2 -0.0
H 3.0 0.4 -0.8
H 3.7 -0.3 0.7
H 2.5 1.1 0.7
H -1.5 2.6 -0.5
H -2.9 -1.5 -0.2
H -0.6 -2.3 0.1

Changing bonds at start, saddle and product (Å; atoms numbered as listed): C5-H13 1.08, 1.47, 2.56; C1-H13 2.67, 1.41, 1.09